Computed reactions and their energies (electronic energies, gas phase; reactants and products apart; closed-shell steps only; ±0.7 kcal/mol)

reaction, reaction energy (kcal/mol)
C=C(CC)C(=O)C(=C=N)N=O>>C=C(CC)C(=O)/C(C#N)=N/O,-31
C=C(CC)C(=O)C(=C=N)N=O>>C=C(CC)/C(O)=C(/C#N)N=O,-17
C=C(CC)C(=O)C(=C=N)N=O>>CCC1=C2OC(=N)C2=NOC1,-2
C=C(CC)C(=O)C(=C=N)N=O>>CCC12CC(=N)C(=NO1)C2=O,+23
C=C(CC)C(=O)C(=C=N)N=O>>C=C1C(=O)/C(=N/O)C(=N)C1C,-39
CPC1CC([O-])=C=[N+]1N>>NN1[C@H]2CC(=O)[C@@H]1CP2,-37
CPC1CC([O-])=C=[N+]1N>>CPC1CC([O-])=C[N+]1=N,-28
CPC1CC([O-])=C=[N+]1N>>CP1[C@H]2C(=O)C[C@@H]1N2N,-22
CPC1CC([O-])=C=[N+]1N>>CP[C@]12CC(=O)[C@H]1N2N,+3
CPC1CC([O-])=C=[N+]1N>>CPCCC([O-])=C=[N+]=N,-1
CPC1CC([O-])=C=[N+]1N>>CPC/C=C(/[O-])C#[N+]N,+29
CCP(N)CO.N[C]C1=CC1>>CCP(N)COC(N)C1=CC1,-43
CP(C)CON.O/C=C(/F)CP>>C[PH](C)(CON)O/C=C(/F)CP,+1
CP(C)CON.O/C=C(/F)CP>>CP(C)CONC(F)(CO)CP,-29
CP(C)CON.O/C=C(/F)CP>>CP(C)CON[C@H](O)[C@H](F)CP,-28
CC1CC(=O)NSC1=O>>CC1CC(=O)[NH+]([S-])C1=O,+28
CC1CC(=O)NSC1=O>>CC1CC(O)=NSC1=O,+4
CC1CC(=O)NSC1=O>>CC(=C=O)CC(=O)NS,+27
CC1CC(=O)NSC1=O>>CC1C=C(O)NSC1=O,+22
CC1CC(=O)NSC1=O>>C=CC(=O)SNC(=C)O,+38
CC1CC(=O)NSC1=O>>CC1=C(O)SNC(=O)C1,+14
CC1CC(=O)NSC1=O>>CC(C)C(=O)SN=C=O,+7
NCC[C@H]1O[C@H]1F>>NCCCC(=O)F,-37
NCC[C@H]1O[C@H]1F>>NCCC(=O)CF,-19
NCC[C@H]1O[C@H]1F>>C=N.C[C@H]1O[C@H]1F,+21
C#CC(=N)C(=C)NCSN>>C#CC1=NC1(C)NCSN,+23
C#CC(=N)C(=C)NCSN>>C#CC(=N)C(=C)N=C.NS,+29
C#CC(=N)C(=C)NCSN>>C#CC(=N)C(=C)NC=S.N,-7
C#CC(=N)C(=C)NCSN>>C=C1C(=N)C(=C)N1CSN,-7
C/C=C\Cl.C=C(N)C1C=N1>>C[C@H](CCl)CC(=N)[C@H]1C=N1,-26
C/C=C\Cl.C=C(N)C1C=N1>>C[C@H](CCl)CC(=N)[C@@H]1C=N1,-26
C/C=C\Cl.C=C(N)C1C=N1>>C=C[C@H](Cl)[C@@H]1N[C@@H]1C(=C)N,-30
C/C=C\Cl.C=C(N)C1C=N1>>CC[C@H](Cl)CC(=N)[C@H]1C=N1,-28
C/C=C\Cl.C=C(N)C1C=N1>>CC[C@H](Cl)CC(=N)[C@@H]1C=N1,-27
C/C=C\Cl.C=C(N)C1C=N1>>C=C[C@H](Cl)[C@](C)(N)[C@@H]1C=N1,-17
C/C=C\Cl.C=C(N)C1C=N1>>C=C[C@H](Cl)[C@](C)(N)[C@H]1C=N1,-19